Loss of ethane: 11 computed examples (electronic energies, gas phase; products apart; closed-shell steps only)

(reaction energy; kcal/mol)
CC[C@](C)(NC)N[C@@H]1CO1 | C/N=C(\C)NC1CO1.CC | 10.3 ± 0.7
CC[C@H](N)C#C[C@@](O)(S)CC | CC.CCC(N)C#CC(=O)S | 7.2 ± 0.8
CCC(=C=CO)C(C)N | CC.CC(N)C#CC=O | 15.4 ± 0.6
CC[C@](C)(NC)N[C@@H]1CO1 | CC.CN/C(C)=N/C1CO1 | 6.3 ± 0.7
CCC(C)(C)/C(C)=N/C | C=C(C)/C(C)=N/C.CC | 20.1 ± 0.6
C=C1CCNC1(N)CC | C=C1CCNC1=N.CC | 5.9 ± 0.6
CCCC(=C=N)CCl | C=C(C#N)CCl.CC | -1.1 ± 0.6
CCC(O)(CO)C1CC1 | CC.O=C(CO)C1CC1 | 6.2 ± 0.4
CC[SiH2][SiH3] | CC.[SiH2]=[SiH2] | 45.4 ± 0.3
CCC(=O)[C@H](C)O[C@H](C)N | CC.C[C@@H]1NC(=O)[C@H](C)O1 | -6.0 ± 0.7
CCC(C)(O)PF | CC.CC(=O)PF | 12.3 ± 0.5